Easiest reactions found, calculated (electronic energies, gas phase; products apart)

FC1CCC(S)=C=N1

| product | barrier (kcal/mol) | reaction energy (kcal/mol) | kind |
|---|---|---|---|
| C=C(S)C#N.C=CF | 26.8 ± 0.6 | -8.8 ± 0.6 | retro-[4+2] cycloaddition |
| FC1CCC(=S)C=N1 | 30.2 ± 2.1 | -40.8 ± 0.6 | [1,3] hydrogen shift |
| C=C.F/C=N/C#CS | 46.8 ± 0.6 | +25.0 ± 0.6 | retro-[4+2] cycloaddition |
| FC1=N[C]C(S)CC1 | 51.0 ± 0.6 | +15.2 ± 0.6 | [1,4] hydrogen shift |
| F.SC1=C=NC=CC1 | 61.7 ± 0.6 | +30.2 ± 0.6 | loss of hydrogen fluoride |
| FC1=C(S)CCC=N1 | 63.8 ± 0.6 | -38.8 ± 0.6 | [1,3] shift of a group |

---

CN1CC[C@H]2N[C@]1(C)C2=O

| product | barrier (kcal/mol) | reaction energy (kcal/mol) | kind |
|---|---|---|---|
| CC(=N)N(C)CCC=C=O | 49.7 ± 2.1 | -4.2 ± 0.7 |  |
| CNCCC1N=C(C)C1=O | 50.5 ± 0.7 | +5.9 ± 0.7 |  |
| CN1CC[C@H]2N3[C@]1(C)[C@@]23O | 62.5 ± 0.7 | +21.8 ± 0.7 |  |
| C=NCCC1NC(C)=C1O | 63.5 ± 0.7 | +23.3 ± 0.7 |  |
| C=CN(C)C1(C)NC=C1O | 80.7 ± 0.7 | +29.4 ± 0.7 |  |
| CNC1CCN=C(C)C1=O | 85.5 ± 0.7 | -16.4 ± 0.7 |  |
| CN1CC[C-]2[NH+]3C2(O)C13C | 86.4 ± 0.7 | +69.1 ± 0.7 |  |

---

C=C[SiH](COC)C(=O)Cl

| product | barrier (kcal/mol) | reaction energy (kcal/mol) | kind |
|---|---|---|---|
| C=C[Si](=C=O)COC.Cl | 43.7 ± 0.7 | +36.9 ± 0.7 | loss of hydrogen chloride |
| C=C/[Si](C[OH+]C)=C(/[O-])Cl | 59.9 ± 0.6 | +58.8 ± 0.6 | [1,3] hydrogen shift |
| C=C/[Si](COC)=C(/O)Cl | 74.9 ± 0.6 | +37.3 ± 0.6 | [1,3] hydrogen shift |